[3,3] sigmatropic shift, calculated (gas phase, electronic energies; closed-shell steps only; machine-learned potential)

(barrier; kcal/mol)
CC(C)(OC=O)C1=CC1>>CC(C)=C1CC1OC=O  37.6 ± 0.4
CS(=O)(=O)OCc1ccco1>>C=C1OC=CC1OS(C)(=O)=O  36.9 ± 0.8
S=C(Cl)C1CCC=NO1>>O=NC1CCC=C(Cl)S1  32.2 ± 0.7
CC1=CCCC(=S)S1>>C=CC1(C)SC(=C)S1  62.6 ± 2.1
C=CSNC(=C)O>>N=C(O)CCC=S  17.1 ± 0.5
C#CCSC(=C)C(CC)[SiH2]O>>C=C=CCC(=S)C(CC)[SiH2]O  24.8 ± 0.8
C=C[C@]1(N=C)S[C@H]1C#N>>C=CC1=NCN=C=CS1  36.3 ± 0.6
CS(=O)(=O)OCc1cccs1>>C=C1SC=CC1OS(C)(=O)=O  35.6 ± 0.8
C=C(C)CCC1=NC1>>C=C(C)CN1CC1=C  43.0 ± 0.6
C=C1OC[C@H](C)[C@H]1SC(=S)Cl>>CC1C=C(CSC(=S)Cl)OC1  25.5 ± 0.8
N#CC(=O)C1(O)OC=C1O>>O=C=C=NC1OC(O)=C1O  53.4 ± 0.7
CC1(C)N=NCC=NO1>>CC(C)=NN1CC1N=O  49.8 ± 0.8